Computed activation energies (gas phase, no zero-point energy; relative to separate molecules; closed-shell steps only)

# C=COCC#N.OC1=C(Cl)N(O)O1

| product | barrier (eV) |
|---|---|
| CC(OCC#N)OC1=C(Cl)N(O)O1 | 1.33 ± 0.04 |


# ONCCBr

| product | barrier (eV) |
|---|---|
| Br.C=CNO | 2.70 ± 0.02 |
| Br.ON1CC1 | 2.70 ± 0.02 |
| N=CCBr.O | 2.75 ± 0.02 |
| O[NH2+]C[CH-]Br | 3.00 ± 0.02 |
| C=NO.CBr | 3.80 ± 0.09 |
| OCNCBr | 3.88 ± 0.03 |


# C[C@@H]1C[Si@H]1[C@@]1(N(C)O)NS1

| product | barrier (eV) |
|---|---|
| C[C@@H]1C[Si@H]1SC(=N)N(C)O | 2.05 ± 0.09 |
| C=N[C@]1([Si@@H]2C[C@H]2C)NS1.O | 2.76 ± 0.03 |


# C[C@@H]1C[C@@H](N)[C@]1(C)Cl

| product | barrier (eV) |
|---|---|
| C=C1[C@H](C)C[C@H]1N.Cl | 2.40 ± 0.02 |
| C[C@@H](Cl)[C@]1(C)C[C@H]1N | 2.60 ± 0.02 |
| C=C(Cl)C(N)CCC | 2.95 ± 0.09 |
| C=C(Cl)C(C)C[CH-][NH3+] | 3.41 ± 0.03 |
| CC(C)C(C)(Cl)C=N | 4.02 ± 0.02 |